Calculated reactions, lowest barriers found (gas phase, electronic energies; reactants and products apart; closed-shell steps only)

CC[C@](C)([C@H](C)O)[C@@H](C)O

| product | barrier (kcal/mol) | reaction energy (kcal/mol) |
|---|---|---|
| C=C[C@@](C)(CC)[C@@H](C)O.O | 69 ± 1 | 11 ± 1 |
| C.CC[C@@](C)(C=O)[C@H](C)O | 85 ± 1 | 7 ± 1 |
| CC=O.CC[C@@H](C)[C@@H](C)O | 88 ± 1 | 11 ± 1 |

---

C=NC1CC1=N.CN1C=CNC1

| product | barrier (kcal/mol) | reaction energy (kcal/mol) |
|---|---|---|
| CN1CNC(C/N=C2/CC2=N)C1 | 29 ± 1 | -14 ± 1 |

---

CC(C)=C(C)C(C)[SiH2]O

| product | barrier (kcal/mol) | reaction energy (kcal/mol) |
|---|---|---|
| C=C(C)/C(C)=C/C.O[SiH3] | 58 ± 1 | 28 ± 1 |
| C[C@@H]1[C@@H](C)[SiH2]OC1(C)C | 68 ± 1 | -9 ± 1 |
| C[C@@H]1[SiH2]OC(C)(C)[C@@H]1C | 69 ± 1 | -6 ± 1 |
| CCC(C)=C(C)C.O=[SiH2] | 69 ± 1 | 44 ± 1 |
| CC1=C(C)[C@@H](C)[Si@H](O)C1.[H][H] | 72 ± 1 | 8 ± 1 |
| C.C=C(C)/C(C)=C/[SiH2]O | 77 ± 2 | 15 ± 1 |

---

CC#CNNC.COC1=CN1N

| product | barrier (kcal/mol) | reaction energy (kcal/mol) |
|---|---|---|
| C=C=C(NNC)C1(OC)CN1N | 28 ± 1 | -59 ± 1 |
| CNN[C]C(C)NN1C=C1OC | 49 ± 1 | -9 ± 1 |

---

COC1=C(Br)CCC1Cl

| product | barrier (kcal/mol) | reaction energy (kcal/mol) |
|---|---|---|
| COC1=CCC=C1Br.Cl | 38 ± 1 | 14 ± 1 |
| COC1=C(Br)CC=C1.Cl | 44 ± 1 | 17 ± 1 |

---

CCN1SCNCC1Br

| product | barrier (kcal/mol) | reaction energy (kcal/mol) |
|---|---|---|
| CC/N=C/CNCSBr | 55 ± 2 | 1 ± 1 |
| CCN/C=C\NCSBr | 69 ± 1 | 3 ± 1 |
| BrC1CNCSN1.C=C | 79 ± 1 | 19 ± 1 |